Lowest calculated barriers found (electronic energies, gas phase; products apart; ±0.6 kcal/mol)

# CNC#CN(C=N)OC
→ C=O.CNC=C=NC=N: barrier 22.5 kcal/mol; energy change -30.5 kcal/mol  (loss of formaldehyde)
→ C#N.CNC=C=NOC: barrier 33.0 kcal/mol; energy change -4.0 kcal/mol  (loss of hydrogen cyanide)
→ CN=C=C=NC=N.CO: barrier 41.1 kcal/mol; energy change -13.0 kcal/mol  (loss of methanol)

# CCC1N=CSCS1
→ C=S.CC/C=N/C=S: barrier 41.4 kcal/mol; energy change 40.6 kcal/mol  (retro-[4+2] cycloaddition)
→ [C-]#[N+]C(CC)SCS: barrier 59.2 kcal/mol; energy change 21.0 kcal/mol
→ CC/C=N/CSC=S: barrier 65.7 kcal/mol; energy change 12.6 kcal/mol

# N[C@@H]1[C@H](C=O)[C@]1(N)S
→ NC(=S)C([NH3+])/C=C/[O-]: barrier 27.4 kcal/mol; energy change 7.3 kcal/mol
→ NC(=S)C(N)CC=O: barrier 33.5 kcal/mol; energy change -30.0 kcal/mol
→ N=CC(N)(S)/C=C/O: barrier 47.1 kcal/mol; energy change -1.8 kcal/mol
→ N=C1[C@@H](C=O)[C@H]1N.S: barrier 55.8 kcal/mol; energy change 29.8 kcal/mol  (loss of hydrogen sulfide)